Calculated reactions (electronic energies, gas phase; relative to separate molecules; from a machine-learned potential)

reactant: S=C1C(Br)=NN2SN12.[O-]C12[N+]#S1=C2Br
product: [O-]C12N3[S+]1C2(Br)N1N2SN2C(=S)C31Br
barrier: 3 ± 1 kcal/mol

reactant: NC(S)C1=C(SC(=O)S)N1
product: NC(=C=S)C(N)S.O=C=S
barrier: 4 ± 1 kcal/mol

reactant: NC(S)C1=C(SC(=O)S)N1
product: N[C@H](S)[C@@H]1NC1=S.O=C=S
barrier: 18 ± 1 kcal/mol

reactant: NC(S)C1=C(SC(=O)S)N1
product: [NH3+]C([S-])C1=C(SC(=O)S)N1
barrier: 29 ± 1 kcal/mol

reactant: NC(S)C1=C(SC(=O)S)N1
product: NC(S)C1=C(SC(O)=S)N1
barrier: 35 ± 1 kcal/mol

reactant: NC(S)C1=C(SC(=O)S)N1
product: NC(S)C1=C(S)N1.O=C=S
barrier: 37 ± 1 kcal/mol

reactant: NC(S)C1=C(SC(=O)S)N1
product: NC(S)C1=NC1=S.O=CS
barrier: 39 ± 1 kcal/mol

reactant: NC(S)C1=C(SC(=O)S)N1
product: N=CC1=C(SC(=O)S)N1.S
barrier: 45 ± 2 kcal/mol